Computed reactions, easiest found (gas phase, electronic energies; relative to separate molecules; products in contact; machine-learned potential, ±0.9 kcal/mol)

# CO/C=C(/C)Br.NC1=CC(F)N1

| product | barrier (kcal/mol) | reaction energy (kcal/mol) | kind |
|---|---|---|---|
| CO/C=C(/C)[C@H]1C(N)=[NH+][C@@H]1F.[Br-] | 29.2 | -37.0 | substitution at carbon |
| CO[C@H]([C@H]1C(=N)N[C@@H]1F)[C@@H](C)Br | 34.3 | -40.8 | addition |